Reactions found by calculation (gas phase, no zero-point energy; relative to separate molecules)

CS/[C:2](C)=[CH:3]\O.OCP[SH:1] → CS[C@@H:2](C)[C@@H:3](O)[S:1]PCO (addition): broken S1–H4; formed S1–C3, H4–C2; barrier 1.73 ± 0.03 eV, ΔE -0.76 ± 0.03 eV

CS/[C:2](C)=[CH:3]\O.OC[PH:1]S → CS[C@@H:2](C)[C@@H:3](O)[P:1](S)CO (addition): broken P1–H4; formed P1–C3, H4–C2; barrier 1.89 ± 0.09 eV, ΔE -0.89 ± 0.03 eV

CS/[C:2](C)=[CH:3]\O.SPC[OH:1] → CS[C:2](C)([O:1]CPS)[CH2:3]O (addition): broken O1–H4; formed O1–C2, H4–C3; barrier 2.46 ± 0.03 eV, ΔE -0.42 ± 0.03 eV

---

O=C(F)Cc1ccc([C:1]#[N:2])cc1.[BrH:3] → O=C(F)Cc1ccc([C:1](=[NH:2])[Br:3])cc1 (addition): broken Br3–H4; formed C1–Br3, N2–H4; barrier 1.33 ± 0.04 eV, ΔE -0.25 ± 0.04 eV

---

C[C@@H]1CSC(=[CH2:1])[O:2][C@@H:3]([OH:4])O1 → CC(CSC([CH3:1])=[O:2])O[CH:3]=[O:4] (rearrangement): broken O2–C3, O4–H5; formed C1–H5; barrier 1.30 ± 0.03 eV, ΔE -1.25 ± 0.03 eV

C=C1SC[C@@H](C)O[C@H:2]([OH:3])[O:1]1 → C=C(SCC(C)O[CH:2]=[O:3])[OH:1] (rearrangement): broken O1–C2, O3–H4; formed O1–H4; barrier 1.47 ± 0.03 eV, ΔE -0.33 ± 0.03 eV

C=C1O[C@@H:1]([OH:2])[O:3][C@H](C)CS1 → C=C(O[CH:1]=[O:2])SCC(C)[OH:3] (rearrangement): broken C1–O3, O2–H4; formed O3–H4; barrier 1.81 ± 0.03 eV, ΔE -0.09 ± 0.03 eV

C[C@H:2]1O[C@H](O)OC(=[CH2:1])[S:4][CH2:3]1 → C[C:2](OC(O)OC([CH3:1])=[S:4])=[CH2:3] (rearrangement): broken C2–H5, C3–S4; formed C1–H5; barrier 2.47 ± 0.03 eV, ΔE -0.05 ± 0.03 eV

C=C1O[C@@H](O)[O:1][C@H:2](C)[CH2:3]S1 → C=C(OC(O)[OH:1])S/[CH:3]=[CH:2]/C (rearrangement): broken O1–C2, C3–H4; formed O1–H4; barrier 2.96 ± 0.03 eV, ΔE 0.42 ± 0.03 eV

C[C@@H]1CS[C:2](=[CH2:1])[O:3][C@@H](O)O1 → CC(CS[C:2]#[CH:1])OC(O)[OH:3] (rearrangement): broken C1–H4, C2–O3; formed O3–H4; barrier 3.46 ± 0.03 eV, ΔE 1.05 ± 0.03 eV

---

C1=C[CH:3]=[CH:4]C1.OB(O)[CH2:1]C(F)=[O:2] → OB(O)/[CH:1]=C(/F)[O:2][CH:3]1C=CC[CH2:4]1 (addition): broken C1–H5; formed O2–C3, H5–C4; barrier 1.77 ± 0.04 eV, ΔE 0.20 ± 0.04 eV

C1=[CH:2]C[CH:3]=C1.O=C(F)CB(O)[OH:1] → O=C(F)CB(O)[O:1][CH:2]1C=C[CH2:3]C1 (addition): broken O1–H4; formed O1–C2, H4–C3; barrier 2.05 ± 0.04 eV, ΔE -0.57 ± 0.04 eV

C1=[CH:2]C[CH:3]=C1.O=C(F)[CH2:1]B(O)O → O=C(F)[C@@H:1](B(O)O)[C@@H:2]1C=C[CH2:3]C1 (addition): broken C1–H4; formed C1–C2, H4–C3; barrier 2.07 ± 0.04 eV, ΔE -0.88 ± 0.04 eV

C1=C[CH:3]=CC1.OB(O)C[C:1](F)=[O:2] → OB(O)C[C:1](F)([OH:2])[C:3]1=CCC=C1 (addition): broken C3–H4; formed C1–C3, O2–H4; barrier 3.49 ± 0.04 eV, ΔE -0.33 ± 0.04 eV